Loss of water: 10 computed examples (gas phase, electronic energies; products apart; closed-shell steps only)

barrier, reaction energy in kcal/mol
- CC1(O)CC(=N)C1 → C=C1CC(=N)C1.O: 74.9 ± 0.5, +18.7 ± 0.5
- CCCCC(C)O → C=CCCCC.O: 69.4 ± 0.3, +14.8 ± 0.3
- C#C[Si@@H](C)[C@H](C)O → C#C[SiH](C)C=C.O: 68.3 ± 0.5, +10.1 ± 0.5
- C/C(O)=C(/O)C(O)O → C=C(O)/C(O)=C/O.O: 62.0 ± 0.3, +17.8 ± 0.3
- CNCN(Br)[C@@H](C)[C@H](N)O → CNCN(Br)/C(C)=C/N.O: 64.3 ± 0.7, +14.2 ± 0.7
- C=C=C(C)C(C)(O)CBr → C=C=C(C)C(=C)CBr.O: 67.8 ± 0.7, +13.1 ± 0.6
- COC(N)(O)C1CC1 → COC(N)=C1CC1.O: 54.8 ± 0.6, +29.1 ± 0.6
- CC1=CC=NCC1(N)O → CC1=CC=NCC1=N.O: 49.2 ± 0.6, +9.1 ± 0.6
- C#CCC[C@@H](C)[C@H](O)CC → C#CCCC(C)/C=C/C.O: 74.5 ± 0.4, +11.4 ± 0.4
- C/C=C1/[C@H](O)ON[C@H]1ON → C[C@H]1C=C1[C@@H](N=O)ON.O: 106.7 ± 0.7, +67.1 ± 0.7